Calculated reactions (electronic energies, gas phase; machine-learned potential, ±0.7 kcal/mol)

Reactions of CC[C@@H](C)[C@@H](N)C(C)(C)Br
- Br.CCC(C)C(N)=C(C)C: Ea = 46 kcal/mol
- CC(C)Br.CCC(C)C=N: Ea = 86 kcal/mol


Reactions of [SiH3]C1CO[SiH2]SN1
- [SiH3]/N=C/CO[SiH2]S: Ea = 41 kcal/mol
- C=CNS[SiH2]O[SiH3]: Ea = 48 kcal/mol
- C=C([SiH3])NS[SiH2]O: Ea = 72 kcal/mol
- O=CC([SiH3])NS[SiH3]: Ea = 74 kcal/mol
- C=NS[SiH2]OC[SiH3]: Ea = 96 kcal/mol


Reactions of C[C@@H]1C[C@](F)(C=O)O[C@@H]1C
- C[C@@H]1C=C(C=O)O[C@@H]1C.F: Ea = 52 kcal/mol
- C[C@@H]1CC(=C=O)O[C@@H]1C.F: Ea = 64 kcal/mol
- C=C[C@H](C)C[C@](O)(F)C=O: Ea = 65 kcal/mol
- C/C=C(/C)CC(O)(F)C=O: Ea = 80 kcal/mol
- C[C@H](/C=C(\F)C=O)[C@@H](C)O: Ea = 93 kcal/mol